Retro-[2+2] cycloaddition: 6 computed examples (gas phase, electronic energies; products apart; closed-shell steps only; machine-learned potential)

(reaction energy, barrier; eV)
NC=C=N[C@]1(O)O[C@H](F)O1>>NC=C=NC(=O)O.O=CF  -0.62 ± 0.03  1.13 ± 0.03
CC1=NNN1Cl>>CC#N.N=NCl  -1.24 ± 0.02  1.79 ± 0.09
OC[C@@]1(O)C[C@H](O)O1>>C=C(O)CO.O=CO  0.09 ± 0.01  1.81 ± 0.01
CCCC1(C)N=CN1>>C#N.CCCC(C)=N  -0.09 ± 0.02  2.28 ± 0.09
C1=CC2(C1)CCO2>>C=C1C=CC1.C=O  0.52 ± 0.01  2.62 ± 0.09
C1=CC2(C1)CCO2>>C=C.O=C1C=CC1  0.02 ± 0.01  2.70 ± 0.01